Easiest reactions found, calculated (electronic energies, gas phase; products apart; closed-shell steps only; machine-learned potential)

Reactions of CO/C(C)=C(\F)C(C)[SiH3]
- CO[C@H](C)[C@]1(F)[SiH2][C@H]1C: activation energy 56.7 ± 0.6 kcal/mol, ΔE 13.1 ± 0.6 kcal/mol
- CO[C@H](C)[C@]1(F)[SiH2][C@@H]1C: activation energy 62.1 ± 0.6 kcal/mol, ΔE 13.6 ± 0.7 kcal/mol


Reactions of C#CO[C@]1(O)C[C@H]1C(=C)C
- C=C(C)C1CC1=O.C=C=O: activation energy 28.5 ± 0.4 kcal/mol, ΔE -12.0 ± 0.4 kcal/mol
- C#COC(=O)CC=C(C)C: activation energy 32.9 ± 0.4 kcal/mol, ΔE -31.5 ± 0.4 kcal/mol
- C=C(C)C1=C(O)C1.C=C=O: activation energy 42.3 ± 0.4 kcal/mol, ΔE 4.5 ± 0.4 kcal/mol
- C=C(C)C1C=C1O.C=C=O: activation energy 43.4 ± 0.4 kcal/mol, ΔE 9.8 ± 0.4 kcal/mol
- C=C(C)C(C=C=O)C(=C)O: activation energy 44.1 ± 0.4 kcal/mol, ΔE -46.3 ± 0.4 kcal/mol
- C=C(C)/C=C(\O)CC=C=O: activation energy 44.3 ± 0.4 kcal/mol, ΔE -50.0 ± 0.4 kcal/mol
- C#CO.C=C(C)C1CC1=O: activation energy 47.2 ± 0.4 kcal/mol, ΔE 21.6 ± 0.4 kcal/mol
- C#COC(=O)C(C)C(=C)C: activation energy 66.8 ± 0.4 kcal/mol, ΔE -30.4 ± 0.4 kcal/mol


Reactions of CC#C/C(=C/C)SC
- C=S.CC=C=C=CC: activation energy 52.5 ± 0.6 kcal/mol, ΔE 38.6 ± 0.6 kcal/mol
- C.C=CC(=S)C#CC: activation energy 70.5 ± 0.6 kcal/mol, ΔE 15.9 ± 0.6 kcal/mol
- C=[S+][C-](C#CC)CC: activation energy 79.2 ± 2.1 kcal/mol, ΔE 29.4 ± 0.6 kcal/mol


Reactions of CNC1(O)CC(S)=C1C
- C=C(S)/C(C)=C(/O)NC: activation energy 32.6 ± 0.6 kcal/mol, ΔE -5.8 ± 0.6 kcal/mol
- C/C=C(\S)CC(=O)NC: activation energy 46.4 ± 0.7 kcal/mol, ΔE -31.9 ± 0.6 kcal/mol
- CC1=C(O)CC1=S.CN: activation energy 47.3 ± 0.6 kcal/mol, ΔE 11.3 ± 0.6 kcal/mol
- CNC1=C(C)C(=S)C1.O: activation energy 61.2 ± 0.6 kcal/mol, ΔE -1.1 ± 0.6 kcal/mol
- CNC(C)(O)C(C)=C=S: activation energy 69.0 ± 0.6 kcal/mol, ΔE -2.1 ± 0.6 kcal/mol


Reactions of CN1CC2CP1C2
- C=[N+]1CC(C)C[P-]1: activation energy 56.9 ± 2.1 kcal/mol, ΔE 13.0 ± 0.5 kcal/mol


Reactions of C=C(N=O)NCC
- CC/N=C1\CN1O: activation energy 37.4 ± 0.5 kcal/mol, ΔE 23.0 ± 0.5 kcal/mol
- CCNC1=NOC1: activation energy 41.0 ± 0.5 kcal/mol, ΔE 1.3 ± 0.5 kcal/mol
- C=C.CC(=N)N=O: activation energy 63.2 ± 0.5 kcal/mol, ΔE 22.3 ± 0.5 kcal/mol
- CC/N=C(/C)N=O: activation energy 71.0 ± 2.1 kcal/mol, ΔE 2.7 ± 2.1 kcal/mol